Calculated reactions, lowest barriers found (gas phase, electronic energies; products apart; closed-shell steps only; from a machine-learned potential)

reaction, barrier, reaction energy (eV)
CNC(=C=O)N(C)C>>C=[NH+]/C(=C/[O-])N(C)C  1.35 ± 0.02  0.31 ± 0.03
CNC(=C=O)N(C)C>>C[N-]C(=C=O)[NH+](C)C  2.34 ± 0.03  1.70 ± 0.02
CNC(=C=O)N(C)C>>CC(=O)C(=N)N(C)C  2.63 ± 0.02  -1.46 ± 0.02
CNC(=C=O)N(C)C>>C=NC.CNC#CO  2.71 ± 0.02  1.86 ± 0.02
CNC(=C=O)N(C)C>>C=N.CN(C)C#CO  2.77 ± 0.03  1.92 ± 0.02
CC(C)OCCN>>C=CN.CC(C)O  3.07 ± 0.02  0.43 ± 0.02
CC(C)OCCN>>C=COC(C)C.N  3.14 ± 0.02  0.43 ± 0.02
CC(C)OCCN>>CC(C)OC(C)N  4.76 ± 0.02  -0.39 ± 0.02
COC(=O)CSCC(C)C>>CC(C)CSC=C=O.CO  3.41 ± 0.03  1.72 ± 0.03
COC(=O)CSCC(C)C>>COC1CSCC(C)(C)O1  4.29 ± 0.09  0.55 ± 0.03
COC(=O)CSCC(C)C>>COCSCC(C)C.[C-]#[O+]  4.30 ± 0.03  1.16 ± 0.03